Computed reactions, easiest found (gas phase, electronic energies; relative to separate molecules; ±0.6 kcal/mol)

Start: C=C(P)CO.O=NS
→ OCC(=P)CONS: barrier 25.3 kcal/mol, reaction energy -6.0 kcal/mol  (addition)
→ O=NCC(P)(S)CO: barrier 26.5 kcal/mol, reaction energy -17.5 kcal/mol
→ CC(P)(CO)ON=S: barrier 30.4 kcal/mol, reaction energy -16.0 kcal/mol  (addition)
→ O/C=C(\P)CONS: barrier 30.9 kcal/mol, reaction energy -14.1 kcal/mol  (addition)
→ O/C=C(\P)CN(O)S: barrier 37.1 kcal/mol, reaction energy -16.0 kcal/mol  (addition)